Calculated reaction path (electronic energies, gas phase; from a machine-learned potential, ±2 kJ/mol)

Cl[C@@H]1OC2=NO[C@@H]21 → N#COC(Cl)C=O

Reactant (Å):
Cl -0.51 2.09 0.32
C -0.75 0.36 0.38
O -0.06 -0.25 1.51
C 0.86 -0.65 0.54
N 1.90 0.05 0.11
O 1.29 0.08 -1.22
C 0.09 -0.47 -0.69
H -1.81 0.12 0.41
H -0.45 -1.15 -1.33

Transition state (Å), 64 kJ/mol above it:
Cl -0.65 2.12 0.31
C -0.80 0.39 0.34
O -0.04 -0.21 1.45
C 0.90 -0.56 0.50
N 2.14 -0.30 0.38
O 1.15 0.22 -1.43
C 0.11 -0.38 -0.70
H -1.84 0.10 0.40
H -0.40 -1.19 -1.22

Product (Å), at -359 kJ/mol:
Cl -0.14 2.05 0.39
C -0.62 0.38 0.19
O -0.07 -0.46 1.22
C 1.23 -0.53 1.21
N 2.38 -0.63 1.23
O -0.28 0.50 -2.18
C -0.25 -0.17 -1.19
H -1.69 0.30 0.34
H 0.01 -1.24 -1.19

Bond lengths, start to saddle to product (Å; atoms in order): C4-C7 1.47, 1.45, 2.84; N5-O6 1.47, 2.13, 4.47


NC(S)=C=C(O)CF → NC(=S)/C=C(/O)CF ([1,3] hydrogen shift)

Reactant (Å):
N 0.53 -2.55 0.04
C -0.27 -1.49 -0.41
S -1.84 -2.08 -0.98
C 0.05 -0.21 -0.36
C 0.22 1.07 -0.17
O 0.69 1.90 -1.16
C -0.18 1.77 1.09
F 0.81 2.70 1.42
H 1.46 -2.26 0.30
H 0.54 -3.33 -0.60
H -2.11 -1.01 -1.74
H 1.02 2.70 -0.73
H -0.29 1.07 1.91
H -1.10 2.33 0.94

Transition state (Å), 120 kJ/mol above it:
N 0.32 -2.09 0.41
C -0.40 -1.39 -0.47
S -1.89 -1.93 -1.16
C -0.08 -0.17 -1.08
C 0.19 1.01 -0.52
O 0.45 2.10 -1.28
C 0.02 1.31 0.94
F 1.01 2.21 1.36
H 1.22 -1.75 0.68
H 0.11 -3.05 0.59
H -1.32 -0.65 -1.89
H 0.73 2.82 -0.70
H 0.10 0.41 1.55
H -0.94 1.79 1.12

Product (Å), at -129 kJ/mol:
N 0.29 -1.91 0.38
C -0.57 -1.45 -0.56
S -1.91 -2.29 -1.02
C -0.23 -0.15 -1.16
C 0.04 0.97 -0.48
O 0.29 2.12 -1.17
C -0.07 1.16 1.00
F 1.04 1.88 1.44
H 1.21 -1.52 0.44
H 0.14 -2.84 0.74
H -0.30 -0.09 -2.23
H 0.68 2.75 -0.57
H -0.12 0.22 1.53
H -0.95 1.76 1.22

Bond lengths, start to saddle to product (Å; atoms in order): S3-H11 1.34, 1.58, 2.98; C4-H11 2.69, 1.55, 1.08


NCC1CC(Cl)(Cl)NO1 → Cl.NCC1CC(Cl)=NO1 (loss of hydrogen chloride)

Reactant (Å):
N 0.06 1.32 1.64
C 0.79 0.06 1.58
C 0.54 -0.65 0.27
C -0.94 -0.78 -0.15
C -0.92 -0.24 -1.58
Cl -1.88 -1.18 -2.73
Cl -1.51 1.47 -1.63
N 0.47 -0.35 -1.94
O 1.13 0.15 -0.77
H 0.36 1.93 0.89
H 0.23 1.79 2.51
H 1.88 0.17 1.69
H 0.44 -0.59 2.38
H 1.02 -1.62 0.26
H -1.25 -1.82 -0.16
H -1.59 -0.19 0.48
H 0.71 0.32 -2.67

Transition state (Å), 103 kJ/mol above it:
N -0.30 1.15 1.57
C 0.75 0.16 1.54
C 0.60 -0.77 0.35
C -0.84 -0.99 -0.15
C -0.72 -0.65 -1.58
Cl -1.89 -0.80 -2.76
Cl -0.92 2.20 -1.46
N 0.48 -0.28 -1.86
O 1.31 -0.16 -0.79
H -0.33 1.71 0.72
H -0.18 1.77 2.36
H 1.77 0.55 1.49
H 0.68 -0.46 2.44
H 1.11 -1.72 0.53
H -1.21 -2.00 -0.00
H -1.52 -0.26 0.31
H 0.72 0.33 -2.64

Product (Å), at -22 kJ/mol:
N -0.36 1.21 1.08
C 0.56 0.16 1.50
C 0.63 -0.92 0.45
C -0.74 -1.46 0.02
C -0.85 -0.82 -1.32
Cl -2.27 -0.85 -2.26
Cl 0.50 2.93 -2.25
N 0.19 -0.21 -1.73
O 1.19 -0.34 -0.76
H 0.06 1.76 0.33
H -0.55 1.84 1.84
H 1.58 0.51 1.70
H 0.18 -0.29 2.43
H 1.31 -1.71 0.75
H -0.78 -2.54 -0.06
H -1.54 -1.11 0.68
H 0.41 1.64 -2.34

Bond lengths, start to saddle to product (Å; atoms in order): C5-Cl7 1.81, 2.85, 4.08; N8-H17 1.02, 1.02, 1.96; Cl7-H17 2.70, 2.75, 1.29